Computed reactions, easiest found (gas phase, no zero-point energy; reactants and products apart; closed-shell steps only)

reaction, reaction energy, barrier (kcal/mol)
N#Cc1ccc(C/C(=N/[N+]#N)[O][Al-]([Cl])([Cl])[Cl])cc1>>N#Cc1ccc(C[N+]#C[O][Al-]([Cl])([Cl])[Cl])cc1.N#N  -43.1 ± 1.3  21.6 ± 1.3
N#Cc1ccc(C/C(=N/[N+]#N)[O][Al-]([Cl])([Cl])[Cl])cc1>>N#Cc1ccc(/C=C(\N[N+]#N)[O][Al-]([Cl])([Cl])[Cl])cc1  +30.9 ± 1.3  79.4 ± 1.3
COCc1ccc(Br)[nH]1>>COCC1C=CC(Br)=N1  +12.0 ± 0.6  49.8 ± 0.6
COCc1ccc(Br)[nH]1>>COCC1=NC(Br)C=C1  +13.4 ± 0.6  52.8 ± 0.7
COCc1ccc(Br)[nH]1>>C=C1CC=C(Br)N1.C=O  +29.7 ± 0.6  60.3 ± 0.7
COCc1ccc(Br)[nH]1>>CO/C=C1/C=CC(Br)N1  +10.4 ± 0.6  87.7 ± 0.6
C=CCc1ccc(C2CO2)[nH]1>>C=CCc1ccc(CC=O)[nH]1  -21.6 ± 0.8  48.1 ± 2.1
C=CCc1ccc(C2CO2)[nH]1>>C[C@H]1C[C@]12C=CC([C@H]1CO1)=N2  +14.8 ± 0.8  56.2 ± 0.8
C=CCc1ccc(C2CO2)[nH]1>>C=CCc1ccc(C(C)=O)[nH]1  -35.0 ± 0.8  67.2 ± 2.2
FC1NC=C1Cl.SC(S)Br>>F[C@H]1N[C@H](S[C@@H](S)Br)[C@H]1Cl  -33.8 ± 0.7  26.0 ± 0.7
C/C=C/C(N)=O.CCNC(=N)F>>C/C=C/C(=N)OC(N)(F)NCC  +4.1 ± 0.8  24.1 ± 0.8
C/C=C/C(N)=O.CCNC(=N)F>>CC/N=C(/F)NC(C)CC(N)=O  -14.1 ± 0.8  47.4 ± 0.8
Cc1ccc(B(O)O)[nH]1>>CC1=NC(B(O)O)C=C1  +15.8 ± 0.6  55.2 ± 0.6
Cc1ccc(B(O)O)[nH]1>>CC1C=CC(B(O)O)=N1  +18.8 ± 0.6  56.8 ± 0.6
Cc1ccc(B(O)O)[nH]1>>CC1=CCC(B([O-])O)=[NH+]1  +40.9 ± 0.6  59.3 ± 0.6
Cc1ccc(B(O)O)[nH]1>>C=C1C=CC(B(O)O)N1  +27.5 ± 0.6  97.7 ± 0.6